Calculated reaction energies (gas phase, no zero-point energy; reactants and products apart; from a machine-learned potential, ±0.6 kcal/mol)

From C=C/C=C\C(C)C.S
1. CC(C)/C=C\C(C)S; ΔE -19 kcal/mol
2. C=CC(S)CC(C)C; ΔE -16 kcal/mol
3. C/C=C/C(S)C(C)C; ΔE -20 kcal/mol
4. CC(C)C/C=C/CS; ΔE -18 kcal/mol
5. CC(C)/C=C\CCS; ΔE -17 kcal/mol

From CC(=O)[C@@]1(F)N[Si@@H](C)CO1
1. CC(=O)C1=N[SiH](C)CO1.F; ΔE 13 kcal/mol
2. C/C(O)=C(\F)N[SiH](C)C=O; ΔE 25 kcal/mol
3. CC(=O)/C(F)=N/[SiH](C)CO; ΔE 14 kcal/mol
4. C=C(O)[C@@]1(F)N[Si@@H](C)CO1; ΔE 12 kcal/mol